Easiest reactions found, calculated (gas phase, no zero-point energy; relative to separate molecules; products apart, ions in contact; closed-shell steps only)

COC[O+](COC)Cc1ccc(Cl)cc1

| product | barrier (kcal/mol) | reaction energy (kcal/mol) | kind |
|---|---|---|---|
| C=O.COC[O+](C)Cc1ccc(Cl)cc1 | 61 ± 1 | +8 ± 1 | loss of formaldehyde |
| C=O.C[O+](C)COCc1ccc(Cl)cc1 | 62 ± 1 | +7 ± 1 | loss of formaldehyde |


CCC(F)NC=O

| product | barrier (kcal/mol) | reaction energy (kcal/mol) | kind |
|---|---|---|---|
| CCC(F)/N=C/O | 47 ± 1 | +10 ± 1 | [1,3] hydrogen shift |
| CC/C=N/C=O.F | 54 ± 1 | +24 ± 1 | loss of hydrogen fluoride |
| C/C=C\F.N=CO | 68 ± 1 | +35 ± 1 |  |
| C/C=C/F.N=CO | 69 ± 1 | +36 ± 1 |  |
| CCC(F)OC=N | 74 ± 1 | +14 ± 1 | [1,3] shift of a group |
| O[C@@H]1CC[C@@H](F)N1 | 90 ± 1 | +5 ± 1 |  |
| CC.O=C/N=C/F | 103 ± 1 | +33 ± 1 | loss of ethane |


CC/C=C(/C)CNN

| product | barrier (kcal/mol) | reaction energy (kcal/mol) | kind |
|---|---|---|---|
| CCCC1(C)CN1N | 65 ± 1 | +8 ± 1 |  |
| CC/C=C(/C)C=N.N | 68 ± 1 | -16 ± 1 | loss of ammonia |
| CCCC1(C)CNN1 | 90 ± 1 | +5 ± 1 |  |


C#COPO.CCc1ccsn1

| product | barrier (kcal/mol) | reaction energy (kcal/mol) | kind |
|---|---|---|---|
| CCC1=CC2C=C(OPO)N1S2 | 38 ± 1 | -1 ± 1 | [4+2] cycloaddition |
| C#COPOC1CC(CC)=NS1 | 47 ± 1 | +7 ± 1 | addition |


C=C(C)O[C@@H](F)[C@@H](C)O

| product | barrier (kcal/mol) | reaction energy (kcal/mol) | kind |
|---|---|---|---|
| C[C@H]1OC(C)(C)O[C@H]1F | 55 ± 1 | -18 ± 1 |  |
| C/C(O)=C/F.CC(C)=O | 59 ± 1 | +8 ± 1 | loss of acetone |
| C=C(C)O/C=C(\C)O.F | 60 ± 1 | +19 ± 1 | loss of hydrogen fluoride |
| C=C(C)F.CC(O)C=O | 76 ± 1 | +14 ± 1 |  |
| C=CC(F)OC(=C)C.O | 77 ± 1 | +17 ± 1 | loss of water |
| C[C@@H]1CO[C@H](C)[C@H](F)O1 | 82 ± 1 | -7 ± 1 |  |
| C#CC.C[C@@H](O)[C@@H](O)F | 82 ± 1 | +28 ± 1 |  |
| C[C@H]1CO[C@H](C)[C@H](F)O1 | 85 ± 1 | -9 ± 1 |  |


N#CN1O[C@@H](O)[C@@H]1S

| product | barrier (kcal/mol) | reaction energy (kcal/mol) | kind |
|---|---|---|---|
| N=C=NOC(O)C=S | 31 ± 1 | +2 ± 1 |  |
| N#CNOC(O)C=S | 40 ± 1 | -3 ± 1 |  |
| N#CN(O)C(S)C=O | 44 ± 1 | -9 ± 1 |  |
| N#CN(S)[C@@H]1O[C@H]1O | 51 ± 2 | -21 ± 1 |  |